Calculated start, saddle point and product (gas phase, electronic energies; machine-learned potential, ±0.9 kcal/mol)

OC[C@@H](O)[C@@H](O)Cc1ccncc1 → C=C(O)C(O)Cc1ccncc1.O (loss of water)

Start (Å)
C -0.63 -1.08 2.11
O 0.20 -1.21 3.25
C 0.07 -0.20 1.09
O 1.31 -0.85 0.82
C -0.72 0.05 -0.20
C -1.01 -2.46 1.58
O -2.17 -2.44 0.75
C 0.04 0.96 -1.11
C 0.00 2.34 -0.97
C 0.77 3.14 -1.80
N 1.58 2.66 -2.76
C 1.61 1.33 -2.89
C 0.88 0.45 -2.11
H -1.54 -0.57 2.44
H 1.09 -1.35 2.92
H 0.26 0.76 1.57
H 1.85 -0.27 0.28
H -1.68 0.49 0.06
H -0.92 -0.91 -0.68
H -0.20 -2.87 0.98
H -1.16 -3.12 2.44
H -2.94 -2.38 1.32
H -0.63 2.80 -0.22
H 0.74 4.22 -1.70
H 2.27 0.95 -3.67
H 0.95 -0.61 -2.28

Saddle point (Å), 74.3 kcal/mol above the start
C -0.66 -1.12 1.94
O -0.14 -1.12 3.25
C 0.11 -0.23 1.01
O 1.44 -0.77 0.94
C -0.50 -0.09 -0.38
C -1.23 -2.35 1.50
O -2.96 -1.79 1.71
C 0.30 0.86 -1.22
C 0.22 2.24 -1.04
C 1.02 3.07 -1.81
N 1.88 2.64 -2.73
C 1.96 1.31 -2.90
C 1.20 0.40 -2.18
H -2.12 -0.96 1.99
H 0.80 -1.28 3.18
H 0.16 0.76 1.48
H 2.01 -0.12 0.52
H -1.53 0.27 -0.28
H -0.53 -1.07 -0.86
H -1.32 -2.58 0.45
H -1.22 -3.20 2.17
H -3.35 -2.16 2.52
H -0.46 2.66 -0.31
H 0.97 4.14 -1.68
H 2.66 0.97 -3.65
H 1.31 -0.66 -2.37

Product (Å), 1.7 kcal/mol from the start
C -0.26 -1.75 1.88
O 0.48 -1.98 3.00
C 0.30 -0.68 0.98
O 1.71 -0.87 1.00
C -0.25 -0.69 -0.44
C -1.42 -2.40 1.69
O -2.54 0.70 1.54
C 0.34 0.45 -1.22
C -0.19 1.73 -1.11
C 0.40 2.77 -1.82
N 1.47 2.62 -2.61
C 1.97 1.39 -2.70
C 1.45 0.29 -2.04
H -2.38 -0.15 1.95
H 1.35 -1.62 2.82
H 0.06 0.29 1.44
H 2.13 -0.10 0.60
H -1.33 -0.58 -0.40
H -0.00 -1.64 -0.90
H -2.01 -2.23 0.81
H -1.75 -3.13 2.41
H -3.19 1.13 2.10
H -1.06 1.92 -0.49
H -0.00 3.78 -1.75
H 2.84 1.28 -3.34
H 1.90 -0.69 -2.17

Changing bonds at start, saddle and product (Å; atoms numbered as listed): C1-H14 1.09, 1.47, 2.65; C6-O7 1.42, 1.83, 3.30; O7-H14 2.59, 1.22, 0.96